Computed reactions and their energies (gas phase, electronic energies; products apart; closed-shell steps only; from a machine-learned potential, ±0.5 kcal/mol)

reactant: FC(S)Cl
product: Cl.FC=S
reaction energy: 10 kcal/mol

reactant: FC(S)Cl
product: F.S=CCl
reaction energy: 8 kcal/mol

reactant: FC(S)Cl
product: FC(=S)Cl.[H][H]
reaction energy: 29 kcal/mol

reactant: CC(F)Cl
product: C=CF.Cl
reaction energy: 22 kcal/mol

reactant: CC(F)Cl
product: C=CCl.F
reaction energy: 17 kcal/mol

reactant: CC(F)Cl
product: FCCCl
reaction energy: 4 kcal/mol

reactant: O=[N+]([O-])C(F)Cl
product: O=NOC(F)Cl
reaction energy: -9 kcal/mol

reactant: O=[N+]([O-])C(F)Cl
product: [O-]/[N+](=C/F)OCl
reaction energy: 61 kcal/mol

reactant: O=[N+]([O-])C(F)Cl
product: O=CF.O=NCl
reaction energy: -15 kcal/mol